[4+2] cycloaddition, calculated (gas phase, no zero-point energy; relative to separate molecules)

barrier in kcal/mol
C/C=C\CC#N.C=CC=C>>C[C@H]1CC=CC[C@H]1CC#N  22.7 ± 0.7
C=C(C)CF.c1c[nH]cn1>>C[C@]1(CF)C[C@H]2C=N[C@@H]1N2  28.1 ± 0.7
C#C/N=C/C.O=C1NCC1F>>C[C@H]1N=C=C[C@@]2(NC[C@@H]2F)O1  33.0 ± 0.8
C=C/C=C/CO.C=CO>>OC[C@H]1C=CC[C@H](O)C1  26.7 ± 0.4
C=C/C=C/F.C=CO>>O[C@H]1CC=C[C@@H](F)C1  25.3 ± 0.6
C=C/C=C/O.C=CN(C)C>>CN(C)[C@H]1CCC=C[C@H]1O  26.9 ± 0.7
C1=CCC=C1.C=C(C)[SiH3]>>C[C@]1([SiH3])C[C@@H]2C=C[C@H]1C2  17.6 ± 0.6
C=C/C=C\C(C)=O.c1ccoc1>>C=C[C@H]1[C@@H](C(C)=O)[C@H]2C=C[C@@H]1O2  29.4 ± 0.5
C=C/C=C/OC.CC(=O)O>>CO[C@H]1C=CCO[C@]1(C)O  43.5 ± 0.4
C=C(C)N.C=CC(=C)C>>CC1=CCCC(C)(N)C1  25.9 ± 0.6
C=C/C=C/Cl.c1cc[nH]c1>>C=C[C@H]1[C@H](Cl)[C@H]2C=C[C@@H]1N2  27.6 ± 0.7
C=C(C)C(C)=O.C=C/C=C\OC>>CO[C@H]1C=CC[C@](C)(C(C)=O)C1  23.5 ± 0.5
C=CC(=C)C.CC#C/C=C/C>>C=C[C@]1(C)CC(C)=C=C[C@@H]1C  26.9 ± 0.4
C=C/C=C/c1ccco1.c1ccoc1>>C1=C[C@H](c2ccco2)[C@@H]2C=CO[C@@H]2C1  23.9 ± 0.6
C=C/C=C\[SiH3].c1c[nH]cn1>>[SiH3][C@H]1C=CC[C@@H]2NC=N[C@H]12  32.1 ± 0.7